Computed reactions, easiest found (gas phase, electronic energies; relative to separate molecules; products in contact; from a machine-learned potential)

reaction, reaction energy, barrier (eV)
CN1CCNC1S>>C[NH+]1CCNC1[S-]  0.62 ± 0.02  1.16 ± 0.02
CN1CCNC1S>>CN1CC[NH2+]C1[S-]  0.69 ± 0.02  1.28 ± 0.02
CN1CCNC1S>>CNCC/N=C\S  0.35 ± 0.02  2.64 ± 0.02
N[C@H]1C[C@@]2(CC=CO2)C(=O)N1>>[NH3+][C@H]1C[C@@]2(CC=CO2)C([O-])=N1  1.82 ± 0.03  2.23 ± 0.03
C1=COCSN=1.CSC(C)(C)S>>C1=COC[S+]=N1.CSC(C)(C)[S-]  -0.55 ± 0.09  0.37 ± 0.09
C=C=C/C=C\O.NC1N=CN1S>>C=C=C=C[C@H](O)[C@H]1N[C@H](N)N1S  -0.29 ± 0.04  1.68 ± 0.04